Calculated reactions (electronic energies, gas phase; relative to separate molecules; closed-shell steps only)

reactant: Cc1[pH]oc(=[O:1])c1[SH:2]
product: Cc1[pH]oc(=[OH+:1])c1[S-:2]
bonds: broken S2-H3; formed O1-H3
barrier: 82 ± 2 kJ/mol

reactant: Cc1c(S)[c:3](=O)[o:2][pH:1]1
product: C/C(C(S)=[C:3]=O)=[P:1]/[OH:2]
bonds: broken P1-H4, O2-C3; formed O2-H4
barrier: 258 ± 2 kJ/mol

reactant: Cc1c(S)c(=[O:2])o[pH:1]1
product: Cc1c(S)c([OH:2])o[p:1]1
bonds: broken P1-H3; formed O2-H3
barrier: 360 ± 2 kJ/mol


reactant: N#CC1=N[O:1][CH:2]([OH:3])C1=[NH:4]
product: N#C/C(N=[O:1])=C(/[CH:2]=[O:3])[NH2:4]
bonds: broken O1-C2, O3-H5; formed N4-H5
barrier: 129 ± 3 kJ/mol

reactant: N#C[C:1]1=[N:2][O:3][CH:4](O)[C:5]1=N
product: N#C[C:1]#[N:2].O[CH:4]=[O:3].[NH+]#[C-:5]
bonds: broken C1-C5, N2-O3, C4-C5
barrier: 201 ± 3 kJ/mol

reactant: N#CC1=N[O:1][CH:2]([OH:3])C1=N
product: N#C/C(=N/[OH:1])C(=N)[CH:2]=[O:3]
bonds: broken O1-C2, O3-H4; formed O1-H4
barrier: 211 ± 3 kJ/mol

reactant: N#C[C:1]1=N[O:2][CH:3]([OH:4])C1=N
product: N#C[CH:1](N=[O:2])C(=N)[CH:3]=[O:4]
bonds: broken O2-C3, O4-H5; formed C1-H5
barrier: 259 ± 3 kJ/mol

reactant: N#CC1=N[O:1][CH:2](O)C1=[NH:3]
product: N#C/C(N=[O:1])=C1/[CH:2](O)[NH:3]1
bonds: broken O1-C2; formed C2-N3
barrier: 282 ± 3 kJ/mol


reactant: FC#C[N+:4]12[BH2-:1][CH:2]1[CH2:3]2
product: FC#C[N:4]([BH2:1])[CH:2]=[CH2:3]
bonds: broken B1-C2, C3-N4
barrier: 116 ± 2 kJ/mol

reactant: FC#C[N+:3]12C[CH:2]1[BH2-:1]2
product: FC#C[N:3]1C[CH2:2][BH:1]1
bonds: broken B1-H4, C2-N3; formed C2-H4
barrier: 160 ± 9 kJ/mol

reactant: F[C:3]#[C:2][N+]12[BH2-][CH:1]1C2
product: F/[CH:3]=[C:2]1\[N+]23[BH2-][C:1]21C3
bonds: broken C1-H4; formed C1-C2, C3-H4
barrier: 348 ± 2 kJ/mol


reactant: CN[CH:1](C=O)C=[O:2]
product: CN/[C:1](C=O)=C/[OH:2]
bonds: broken C1-H3; formed O2-H3
barrier: 234 ± 2 kJ/mol

reactant: O=C[CH:3](C=[O:4])[NH:2][CH3:1]
product: O=C/[CH:3]=C/[OH:4].[CH2:1]=[NH:2]
bonds: broken C1-H5, N2-C3; formed O4-H5
barrier: 255 ± 2 kJ/mol

reactant: CN[CH:1]([CH:2]=O)[CH:3]=O
product: CN[CH:1]=[C:3]=O.O=[CH2:2]
bonds: broken C1-C2, C3-H4; formed C2-H4
barrier: 274 ± 2 kJ/mol


reactant: c1coc(C2=N[O:1]C[CH2:2]2)c1
product: c1coc(C2=[CH:2]C[OH+:1][N-]2)c1
bonds: broken C2-H3; formed O1-H3
barrier: 308 ± 3 kJ/mol

reactant: c1coc(C2=N[O:2][CH2:1][CH2:3]2)c1
product: c1coc(/C(N=[O:2])=[CH:3]/[CH3:1])c1
bonds: broken C1-O2, C3-H4; formed C1-H4
barrier: 331 ± 3 kJ/mol

reactant: c1coc([C:3]2=N[O:2][CH2:1][CH2:4]2)c1
product: c1coc([CH:3](N=[O:2])[CH:4]=[CH2:1])c1
bonds: broken C1-O2, C4-H5; formed C3-H5
barrier: 366 ± 3 kJ/mol

reactant: c1c[cH:3]oc1[C:1]1=NOC[CH2:2]1
product: C1=C[CH:3]2OC1=[C:1]=NOC[CH2:2]2
bonds: broken C1-C2; formed C2-C3
barrier: 476 ± 3 kJ/mol


reactant: CP[NH:1][CH2:2][S:3]N
product: CP[N:1]=[CH2:2].N[SH:3]
bonds: broken N1-H4, C2-S3; formed S3-H4
barrier: 209 ± 2 kJ/mol

reactant: C[PH:1][NH:2][CH2:3][S:4]N
product: C[PH:1][S:4]N.[NH:2]=[CH2:3]
bonds: broken P1-N2, C3-S4; formed P1-S4
barrier: 210 ± 2 kJ/mol

reactant: NSC[NH:3][PH:2][CH3:1]
product: NSC[NH2:3].[CH2:1]=[PH:2]
bonds: broken C1-H4, P2-N3; formed N3-H4
barrier: 255 ± 2 kJ/mol

reactant: C(N[PH:2][CH3:1])S[NH2:3]
product: C1N[PH:2][NH:3]S1.[CH4:1]
bonds: broken C1-P2, N3-H4; formed C1-H4, P2-N3
barrier: 295 ± 2 kJ/mol


reactant: NC1(O[CH3:1])C[BH:2][CH2:3]1
product: NC1([CH3:3])C[BH:2][CH2:1]O1
bonds: broken C1-H4, B2-C3; formed C1-B2, C3-H4
barrier: 175 ± 2 kJ/mol

reactant: C[O:1][C:2]1([NH2:3])CBC1
product: B1C[C:2](=[NH:3])C1.C[OH:1]
bonds: broken O1-C2, N3-H4; formed O1-H4
barrier: 239 ± 2 kJ/mol

reactant: COC1([NH2:1])C[BH:3][CH2:2]1
product: COC1([CH3:2])C[BH:3][NH:1]1
bonds: broken N1-H4, C2-B3; formed N1-B3, C2-H4
barrier: 287 ± 2 kJ/mol


reactant: CC(C1=[N:4]C1)=[CH2:3].N/C=C(\F)[NH:1][OH:2]
product: C/C(=C1\C[NH:4]1)[CH2:3][NH+:1](/C(F)=C/N)[O-:2]
bonds: broken O2-H5; formed N1-C3, H5-N4
barrier: 104 ± 4 kJ/mol